Easiest computed reactions found for O=C=CCCl, by partner (gas phase, electronic energies; relative to the pair in contact; products in contact; ±0.5 kcal/mol)

- cyanomethanide → C=C=C=O.CC#N.[Cl-] (barrier 0.5 kcal/mol, reaction energy -20.6 kcal/mol)
- chloride → [O-]/C(Cl)=C/CCl (barrier 16.4 kcal/mol, reaction energy 1.9 kcal/mol)
- bromide → O=C=CCBr.[Cl-] (barrier 17.1 kcal/mol, reaction energy 5.7 kcal/mol)
- borohydride → B.CC=C=O.[Cl-] (barrier 17.9 kcal/mol, reaction energy -12.0 kcal/mol)
- methoxymethyl cation → C=O.C[O+]=C=CCCl (barrier 52.7 kcal/mol, reaction energy 13.9 kcal/mol)